Calculated start, saddle point and product (electronic energies, gas phase; from a machine-learned potential, ±3 kJ/mol)

NN1C(Cl)=C(O)C1(N)O → N/N=C(Cl)/C(O)=C(/N)O (ring opening)

Start (Å)
N 1.961 -0.150 0.477
N 0.576 -0.020 0.850
C 0.008 1.214 0.398
Cl 0.333 2.754 1.051
C -0.828 0.728 -0.524
O -1.865 1.164 -1.247
C -0.364 -0.688 -0.255
N -1.378 -1.545 0.224
O 0.394 -1.343 -1.186
H 2.464 -0.477 1.289
H 2.334 0.758 0.221
H -1.992 2.104 -1.083
H -0.988 -2.446 0.464
H -1.855 -1.148 1.020
H 1.318 -1.111 -0.961

Saddle point (Å), 37 kJ/mol above the start
N 2.137 -0.210 0.747
N 0.781 0.049 1.094
C 0.284 1.126 0.422
Cl 0.905 2.758 0.560
C -0.685 0.704 -0.410
O -1.790 1.304 -0.944
C -0.517 -0.744 -0.427
N -1.585 -1.530 -0.240
O 0.498 -1.377 -1.028
H 2.588 -0.666 1.528
H 2.643 0.644 0.523
H -1.831 2.204 -0.607
H -1.472 -2.524 -0.297
H -2.423 -1.144 0.150
H 1.351 -1.059 -0.633

Product (Å), -120 kJ/mol from the start
N 2.941 0.430 0.608
N 1.650 -0.030 0.407
C 0.719 0.782 0.070
Cl 0.999 2.508 0.007
C -0.622 0.352 -0.247
O -1.587 1.270 -0.631
C -0.951 -0.968 -0.320
N -2.177 -1.398 -0.740
O -0.098 -1.958 -0.055
H 3.388 -0.184 1.271
H 2.948 1.384 0.951
H -1.743 1.880 0.094
H -2.451 -2.303 -0.402
H -2.891 -0.691 -0.755
H 0.762 -1.541 0.183

Bond lengths, start to saddle to product (Å; atoms in order): N2-C7 1.60, 2.15, 2.86